Calculated relative energies of isomers, kcal/mol (electronic energies, gas phase; best shapes found; machine-learned potential, ±0.6 kcal/mol)

C[C@H]1CC[C@@H](CO)S1 < CC[C@H]1OC[C@H](C)S1 < C[C@H]1COC[C@H](C)S1 < C=C(C)SC(C)CO < C/C=C/OCC(C)S < C=CCOCC(C)S
0.0, 7.5, 8.2, 18.4, 26.7, 30.4

---

C=CC/C(=C\CCOC)CN < COC/C=C\[C@]1(CN)C[C@@H]1C < COCC/C=C(/CN)C1CC1
0.0, 5.4, 5.8

---

C=C(CC)C(C)/C(C)=C/N < C=C(C)CC(N)/C(C)=C/C < C/C(=C\N)C(C)C1(C)CC1 < C[C@H]1[C@](C)(CN)[C@H]2C[C@@]12C
0.0, 2.1, 6.2, 13.7

---

C=NC(C)(C=N)CCN < CN1NCCC1(C)C=N < C=NNCC/C(C)=C/N < CN1N2CC[C@]1(C)[C@H]2N
0.0, 6.6, 12.0, 20.3

---

C/C(Cl)=C\CBr < C/C(Br)=C\CCl < C=CC(C)(Cl)Br < C[C@]1(Cl)C[C@@H]1Br < C[C@]1(Br)C[C@@H]1Cl
0.0, 1.9, 3.8, 9.5, 9.8

---

CONC(C)(Cl)C=N < C=C(Cl)C(N)NOC < CON1[C@H](N)[C@]1(C)Cl
0.0, 5.3, 12.1